Loss of hydrogen sulfide: 6 computed examples (electronic energies, gas phase; products apart; closed-shell steps only; ±0.03 eV)

barrier, reaction energy in eV
NC/C(S)=C/Cl → NC=C=CCl.S: 4.04, +1.45
COC/C(C)=C(\O)CS → C=C(O)/C(C)=C/OC.S: 2.75, +0.65
C[C@@H]1N[C@@H](S)C[C@]1(C)Cl → C[C@@H]1N=CC[C@]1(C)Cl.S: 1.67, +0.60
C=C(C)CCC(S)OC → C=C(C)C/C=C/OC.S: 2.60, +0.99
CNC(S)C(C)(C)CO → C/N=C/C(C)(C)CO.S: 1.55, +0.47
CCPCC(O)(O)S → CCPCC(=O)O.S: 1.56, -0.22